Reactions found by calculation (gas phase, no zero-point energy; from a machine-learned potential)

O=C(Cl)C1=C(Cl)[CH:1]2C[N:2]12 → O=C(Cl)C1=[N:2]C[CH:1]=C1Cl (ring opening): broken C1–N2; activation energy 28.4 ± 2.2 kcal/mol   reaction energy -48.3 ± 0.6 kcal/mol

O=C(Cl)C1=[C:1](Cl)C2[CH2:2][N:3]12 → O=C(Cl)C1=[N:3][C@H]2[C@:1]1(Cl)[CH2:2]2 ([1,3] shift of a group): broken C2–N3; formed C1–C2; activation energy 39.1 ± 2.1 kcal/mol   reaction energy -1.4 ± 0.6 kcal/mol

O=[C:1](C1=C(Cl)[CH:3]2N1[CH2:4]2)[Cl:2] → O=[C:1]=C1C(Cl)=[CH:3]N1[CH2:4][Cl:2] (rearrangement): broken C1–Cl2, C3–C4; formed Cl2–C4; activation energy 48.0 ± 0.7 kcal/mol   reaction energy 8.9 ± 0.6 kcal/mol

O=C(Cl)C1=[C:1](Cl)[CH:2]2[CH2:3][N:4]12 → O=C(Cl)C1=[N:4][C:2](=[CH2:3])[CH:1]1Cl (rearrangement): broken C2–H5, C3–N4; formed C1–H5; activation energy 56.4 ± 2.1 kcal/mol   reaction energy -20.8 ± 0.6 kcal/mol

O=C(Cl)C1=[C:1](Cl)[CH:2]2[CH2:3][N:4]12 → O=C(Cl)C1=[N:4][CH:3]=[CH:2][CH:1]1Cl (rearrangement): broken C2–N4, C3–H5; formed C1–H5; activation energy 74.6 ± 0.7 kcal/mol   reaction energy -45.4 ± 0.6 kcal/mol

O=C(Cl)[C:1]1=C(Cl)[CH:2]2[CH2:3][N:4]12 → O=C(Cl)[CH:1]1C(Cl)=[CH:2][CH:3]=[N:4]1 (rearrangement): broken C2–N4, C3–H5; formed C1–H5; activation energy 75.1 ± 0.6 kcal/mol   reaction energy -48.8 ± 0.6 kcal/mol